Calculated reaction path (gas phase, no zero-point energy; from a machine-learned potential, ±3 kJ/mol)

CCC1(C#CC#CS)C=C1C → C=C=CC(=C=CC#CS)CC

Start (Å)
C 0.1 -2.4 0.3
C -1.2 -1.6 0.4
C -1.0 -0.2 -0.1
C -0.1 0.6 0.7
C 0.7 1.3 1.3
C 1.5 2.0 2.0
C 2.3 2.7 2.7
S 3.3 3.7 3.7
C -2.2 0.6 -0.8
C -1.2 0.2 -1.6
C -0.5 0.0 -2.9
H -0.1 -3.4 0.7
H 0.4 -2.4 -0.7
H 0.9 -1.9 0.9
H -1.6 -1.5 1.4
H -2.0 -2.1 -0.2
H 4.5 3.1 3.3
H -3.1 1.1 -0.7
H 0.5 0.5 -2.8
H -1.0 0.5 -3.7
H -0.3 -1.0 -3.1

Saddle point (Å), 163 kJ/mol above the start
C -0.5 -2.6 0.6
C -1.7 -1.7 0.9
C -1.4 -0.3 0.4
C -0.3 0.4 0.8
C 0.8 1.0 0.6
C 1.7 1.9 0.9
C 2.6 2.8 1.1
S 3.6 4.0 1.5
C -2.1 0.2 -0.8
C -1.2 0.3 -1.7
C 0.1 0.6 -2.0
H -0.7 -3.7 1.0
H -0.3 -2.7 -0.4
H 0.4 -2.3 1.1
H -1.9 -1.7 2.0
H -2.6 -2.1 0.4
H 4.7 3.4 1.1
H -3.2 0.2 -0.9
H 0.8 0.6 -0.9
H 0.3 1.6 -2.3
H 0.6 -0.1 -2.7

Product (Å), -45 kJ/mol from the start
C -1.2 -2.9 0.6
C -1.3 -1.5 1.1
C -0.6 -0.5 0.1
C 0.6 0.1 0.4
C 1.7 0.7 0.7
C 1.8 1.9 1.3
C 2.0 3.0 1.9
S 2.0 4.5 2.6
C -1.3 -0.3 -1.2
C -0.7 0.2 -2.2
C -0.1 0.7 -3.3
H -1.8 -3.6 1.3
H -1.7 -3.0 -0.4
H -0.2 -3.3 0.5
H -0.8 -1.4 2.0
H -2.3 -1.1 1.2
H 3.3 4.7 2.5
H -2.3 -0.6 -1.2
H 2.6 0.2 0.4
H -0.1 1.8 -3.5
H 0.3 0.1 -4.0

Bond lengths, start to saddle to product (Å; atoms in order): C3–C10 1.51, 2.22, 2.48; C11–H19 1.09, 1.29, 4.64; C5–H19 4.21, 1.50, 1.09


CCOC(N)(CC=O)OC → C=CO.CCOC(=N)OC

Start (Å)
C -2.9 0.5 1.1
C -1.9 0.0 0.1
O -0.6 0.3 0.6
C 0.5 -0.1 -0.2
N 0.4 0.6 -1.5
C 1.7 0.3 0.7
C 1.7 1.8 1.0
O 2.0 2.6 0.3
O 0.4 -1.5 -0.3
C 1.2 -2.0 -1.3
H -2.8 1.6 1.3
H -2.7 0.0 2.1
H -3.9 0.3 0.8
H -2.0 0.5 -0.9
H -2.0 -1.1 -0.1
H 0.4 1.6 -1.3
H 1.2 0.4 -2.0
H 2.6 0.1 0.1
H 1.7 -0.3 1.6
H 1.2 2.0 2.0
H 0.9 -1.7 -2.3
H 1.1 -3.1 -1.2
H 2.3 -1.7 -1.2

Saddle point (Å), 171 kJ/mol above the start
C -2.9 0.7 1.1
C -2.1 0.1 0.0
O -0.7 0.0 0.6
C 0.2 -0.3 -0.3
N 0.4 0.5 -1.4
C 2.1 0.4 1.0
C 1.5 1.6 1.0
O 1.4 2.4 -0.0
O 0.4 -1.6 -0.4
C 1.4 -2.1 -1.3
H -2.6 1.8 1.3
H -2.9 0.2 2.0
H -4.0 0.8 0.7
H -2.0 0.7 -0.9
H -2.4 -0.9 -0.2
H 0.8 1.5 -0.9
H 1.1 0.2 -2.0
H 2.7 0.1 0.2
H 2.1 -0.2 1.9
H 1.0 2.0 1.9
H 1.0 -1.9 -2.4
H 1.5 -3.1 -1.1
H 2.3 -1.6 -1.2

Product (Å), +17 kJ/mol from the start
C -1.8 0.3 1.4
C -2.1 -0.2 -0.0
O -1.5 -1.4 -0.4
C -0.2 -1.3 -0.8
N 0.4 -0.2 -1.0
C 1.6 2.1 1.3
C 0.8 2.9 0.6
O 0.0 2.5 -0.4
O 0.2 -2.6 -1.1
C 1.5 -2.7 -1.6
H -0.7 0.5 1.5
H -2.1 -0.5 2.1
H -2.3 1.2 1.6
H -1.9 0.6 -0.8
H -3.2 -0.4 -0.1
H 0.2 1.5 -0.6
H 1.3 -0.4 -1.3
H 1.8 1.1 1.1
H 2.2 2.6 2.1
H 0.7 4.0 0.8
H 1.6 -2.2 -2.5
H 1.6 -3.8 -1.7
H 2.2 -2.4 -0.8

Changing bonds at start, saddle and product (Å; atoms numbered as listed): C4–C6 1.54, 2.38, 4.50; N5–H16 1.01, 1.14, 1.84; O8–H16 2.52, 1.39, 0.98


N#CC[B-](O)(O)Cl → N#CCB(O)O.[Cl-] (dissociation)

Start (Å)
C -0.6 -0.8 -0.4
C 0.2 -1.1 -1.5
N 1.0 -1.4 -2.4
B -0.1 0.4 0.5
O -0.9 0.5 1.7
O 1.3 0.4 0.9
H -0.7 -1.7 0.2
H -1.6 -0.5 -0.8
H -0.5 1.2 2.3
H 1.9 0.5 0.1
Cl -0.3 2.1 -0.6

Saddle point (Å), 16 kJ/mol above the start
C -0.6 -0.8 -0.4
C 0.3 -1.3 -1.4
N 1.1 -1.7 -2.2
B 0.0 0.2 0.7
O -0.8 0.3 1.8
O 1.3 0.6 0.8
H -1.0 -1.7 0.1
H -1.4 -0.2 -0.9
H -0.4 1.0 2.4
H 1.5 1.0 -0.1
Cl -0.3 2.3 -1.1

Product (Å), -33 kJ/mol from the start
C -0.2 -0.5 -0.7
C 0.1 -1.9 -0.8
N 0.4 -3.0 -0.9
B 0.2 0.2 0.7
O 0.8 -0.6 1.7
O 0.1 1.5 0.9
H -1.3 -0.4 -0.8
H 0.2 0.1 -1.5
H 1.0 -0.1 2.4
H -0.3 2.0 0.2
Cl -1.1 2.7 -1.5

Bond lengths, start to saddle to product (Å; atoms in order): B4–Cl11 2.05, 2.77, 3.60